Computed reactant, transition state and product (electronic energies, gas phase; ±0.7 kcal/mol)

C[C@H](O)[C@H]1C=C=C(F)CC1 → C[C@@H]1O[C@]2(F)C=C[C@H]1CC2

21
reactant, positions in Å
C -0.18 -2.48 -0.46
C 0.07 -1.27 0.43
O -1.13 -0.84 1.06
C 0.79 -0.15 -0.32
C 0.09 0.40 -1.54
C -0.98 1.15 -1.28
C -1.22 1.76 -0.13
F -2.45 1.91 0.38
C -0.08 2.09 0.79
C 1.09 1.09 0.58
H 0.75 -2.84 -0.90
H -0.86 -2.21 -1.27
H -0.63 -3.28 0.12
H 0.72 -1.56 1.26
H -1.79 -0.69 0.37
H 1.75 -0.57 -0.62
H 0.55 0.31 -2.52
H -0.49 2.00 1.80
H 0.27 3.11 0.68
H 1.42 0.73 1.56
H 1.93 1.62 0.14

21
transition state, 43.8 kcal/mol above the reactant
C -0.23 -2.37 -0.15
C -0.01 -0.98 0.39
O -1.32 -0.33 0.49
C 0.91 -0.07 -0.48
C 0.00 0.38 -1.59
C -1.15 1.02 -1.24
C -1.15 1.19 0.24
F -2.29 1.70 0.75
C 0.04 1.73 0.98
C 1.32 1.11 0.39
H 0.71 -2.92 -0.13
H -0.59 -2.33 -1.17
H -0.96 -2.90 0.46
H 0.37 -1.00 1.41
H -1.71 -0.25 -0.67
H 1.77 -0.65 -0.82
H 0.11 -0.05 -2.58
H -0.07 1.54 2.04
H 0.01 2.81 0.84
H 1.98 0.78 1.19
H 1.87 1.84 -0.21

21
product, -51.0 kcal/mol relative to the reactant
C -0.23 -2.43 -0.02
C 0.11 -1.07 0.55
O -1.11 -0.40 0.91
C 0.93 -0.17 -0.39
C 0.04 0.22 -1.55
C -1.10 0.79 -1.16
C -1.20 0.90 0.33
F -2.40 1.39 0.73
C -0.06 1.75 0.88
C 1.26 1.11 0.40
H 0.68 -3.00 -0.20
H -0.78 -2.32 -0.95
H -0.85 -2.97 0.69
H 0.69 -1.19 1.48
H -1.90 1.14 -1.80
H 1.83 -0.69 -0.71
H 0.31 0.03 -2.58
H -0.14 1.76 1.96
H -0.17 2.77 0.51
H 1.89 0.84 1.26
H 1.83 1.80 -0.22

Changing bonds at start, saddle and product (Å; atoms numbered as listed): O3–H15 0.96, 1.23, 3.21; O3–C7 2.86, 1.55, 1.41; C6–H15 2.61, 1.50, 1.08


C=CS/C(=N\C)C(C)S → C/N=C1\S[C@H](C)S[C@H]1C

20
reactant, positions in Å
C 0.41 -1.19 -3.18
C -0.20 -1.14 -2.00
S 0.69 -1.51 -0.52
C 0.24 -0.20 0.60
N 0.69 -0.17 1.79
C 1.56 -1.25 2.23
C -0.68 0.91 0.13
C -0.48 2.20 0.90
S -2.39 0.26 0.32
H 1.48 -1.36 -3.26
H -0.16 -1.08 -4.09
H -1.26 -0.98 -1.90
H 2.49 -1.26 1.65
H 1.80 -1.11 3.28
H 1.08 -2.22 2.11
H -0.52 1.06 -0.93
H -0.64 2.04 1.96
H -1.17 2.96 0.53
H 0.54 2.56 0.76
H -2.98 1.25 -0.36

20
transition state, 51.1 kcal/mol above the reactant
C -1.00 -1.07 -2.72
C -0.56 -1.54 -1.47
S 1.01 -1.14 -0.88
C 0.58 0.04 0.49
N 0.88 -0.12 1.69
C 1.47 -1.33 2.22
C -0.12 1.29 -0.05
C -0.10 2.43 0.95
S -1.81 0.75 -0.46
H -0.25 -0.71 -3.41
H -1.87 -1.56 -3.16
H -1.22 -2.07 -0.81
H 2.41 -1.07 2.71
H 0.81 -1.74 2.97
H 1.66 -2.08 1.44
H 0.39 1.57 -0.97
H -0.64 2.15 1.85
H -0.59 3.30 0.51
H 0.92 2.69 1.22
H -1.46 -0.04 -2.11

20
product, -25.2 kcal/mol relative to the reactant
C -1.00 -0.93 -2.55
C -1.25 -1.19 -1.07
S 0.28 -1.61 -0.18
C 0.55 -0.02 0.56
N 1.50 0.25 1.34
C 2.45 -0.80 1.64
C -0.46 1.04 0.15
C -0.66 2.10 1.21
S -2.02 0.20 -0.21
H -0.52 -1.79 -3.01
H -1.95 -0.73 -3.06
H -1.92 -2.04 -0.94
H 3.16 -0.45 2.38
H 1.94 -1.69 2.03
H 2.99 -1.09 0.74
H -0.09 1.50 -0.77
H -1.04 1.64 2.13
H -1.37 2.85 0.87
H 0.29 2.58 1.44
H -0.35 -0.07 -2.68

Bond lengths, start to saddle to product (Å; atoms in order): S9–H20 1.34, 1.87, 3.00; C1–H20 5.04, 1.28, 1.09; C2–S9 3.49, 2.80, 1.81